Calculated reactions (gas phase, electronic energies; relative to separate molecules; closed-shell steps only)

Reactions of C#N.NCC=O
  OC1CNC=N1   activation energy 1.42 ± 0.02 eV
  N=CO/C=C\N   activation energy 1.57 ± 0.02 eV
  [C-]#[N+]C(O)CN   activation energy 2.12 ± 0.02 eV
  N=CNCC=O   activation energy 2.26 ± 0.02 eV
  C=NC(=O)CN   activation energy 2.68 ± 0.02 eV
  N#CC(=O)CN.[H][H]   activation energy 3.32 ± 0.02 eV

Reactions of CC=O.NN
  CC(O)NN   activation energy 1.21 ± 0.02 eV
  CC(=O)NN.[H][H]   activation energy 2.49 ± 0.02 eV
  C.NNC=O   activation energy 2.70 ± 0.02 eV

Reactions of COCC/C=C/[N+](=O)[O-]
  COCCC1C=[N+]([O-])O1   activation energy 2.14 ± 0.03 eV
  COCC/C=C/ON=O   activation energy 2.67 ± 0.03 eV
  C#CCCOC.O=NO   activation energy 2.71 ± 0.03 eV
  COCCC=C=[N+]([O-])O   activation energy 2.76 ± 0.03 eV
  CO[C@H]1C[C@H]1/C=[N+](/[O-])O   activation energy 2.80 ± 0.03 eV
  CO[C@H]1C[C@@H]1/C=[N+](/[O-])O   activation energy 2.89 ± 0.03 eV
  C[O+]1C=CCC1.O=N[O-]   activation energy 3.07 ± 0.03 eV
  COC[C@H]1C[C@@H]1[N+](=O)[O-]   activation energy 3.11 ± 0.09 eV

Reactions of CN.COCC=O
  CNC(O)COC   activation energy 0.91 ± 0.02 eV
  C=N.COCCO   activation energy 1.52 ± 0.02 eV
  CNC=O.COC   activation energy 2.78 ± 0.02 eV

Reactions of C=CCc1ccc(OC)cc1
  COc1ccc(C2CC2)cc1   activation energy 2.96 ± 0.02 eV
  C=C/C=C1/C=CC(OC)=CC1   activation energy 4.08 ± 0.02 eV

Reactions of CP(C)C(=O)CC=O
  C=C(O)P(C)C.[C-]#[O+]   activation energy 1.95 ± 0.02 eV
  C=C([O-])[P+](C)(C)C=O   activation energy 2.13 ± 0.03 eV
  CP(C)/C(O)=C/C=O   activation energy 2.44 ± 0.02 eV
  CP(C)/C(O)=C\C=O   activation energy 2.48 ± 0.02 eV
  CP(C)C(=O)/C=C/O   activation energy 2.69 ± 0.02 eV
  CP(C)C(=O)/C=C\O   activation energy 2.72 ± 0.02 eV
  C=C=O.CP(C)C=O   activation energy 2.93 ± 0.02 eV
  CP1OC1(C)CC=O   activation energy 3.11 ± 0.09 eV